Easiest reactions found, calculated (gas phase, electronic energies; reactants and products apart)

N=NC(O)CS
  [NH2+]=NC(O)C[S-]   activation energy 36.7 ± 0.5 kcal/mol, ΔE = 21.6 ± 0.5 kcal/mol  ([1,5] hydrogen shift)
  N#N.[OH2+][CH-]CS   activation energy 46.4 ± 0.6 kcal/mol, ΔE = 33.0 ± 0.4 kcal/mol  (loss of nitrogen)
  N=N.O=CCS   activation energy 48.9 ± 0.4 kcal/mol, ΔE = 19.9 ± 0.4 kcal/mol
  C=C(O)N=N.S   activation energy 81.6 ± 0.5 kcal/mol, ΔE = 14.2 ± 0.4 kcal/mol  (loss of hydrogen sulfide)
  C=S.N=NCO   activation energy 88.9 ± 0.4 kcal/mol, ΔE = 30.4 ± 0.4 kcal/mol


CC=C=C1ON(C)C1O
  C/N=C\O.CC=C=C=O   activation energy 28.3 ± 2.1 kcal/mol, ΔE = -31.6 ± 0.6 kcal/mol  (retro-[2+2] cycloaddition)
  C/N=C/O.CC=C=C=O   activation energy 28.9 ± 2.1 kcal/mol, ΔE = -35.1 ± 0.6 kcal/mol  (retro-[2+2] cycloaddition)
  CCC#CON(C)C=O   activation energy 49.9 ± 0.6 kcal/mol, ΔE = -5.3 ± 0.6 kcal/mol


CCC(O)N=O.Fc1ncon1
  CC/C(O)=N\OC1NC(F)=NO1   activation energy 33.3 ± 0.9 kcal/mol, ΔE = -18.5 ± 0.8 kcal/mol  (addition)
  CC[C@@H](N=O)O[C@@]1(F)N=CON1   activation energy 50.5 ± 0.8 kcal/mol, ΔE = -0.6 ± 0.8 kcal/mol  (addition)
  CC[C@@H](N=O)O[C@]1(F)N=CON1   activation energy 51.0 ± 0.8 kcal/mol, ΔE = 0.4 ± 0.8 kcal/mol  (addition)
  CCC(N=O)Oc1ncon1.F   activation energy 55.8 ± 0.9 kcal/mol, ΔE = -6.3 ± 0.8 kcal/mol